Calculated relative energies of isomers, eV (electronic energies, gas phase; best shapes found; ±0.03 eV)

C/C(C=N)=N/CC(C)C  0.00
C/N=C(C)\C=N\C(C)C  0.09
C=N/C(C)=C\NC(C)C  0.36

CSCC(=N)C(N)=S  0.00
N[C@@]12CSC[C@]1(N)S2  0.17
N=C1CSCC1(N)S  0.23
N=CCSCC(N)=S  0.32
N=C1CSCC1([NH3+])[S-]  0.94
[CH2-][SH+]CC(=N)C(N)=S  2.38

CCC/C(C(=O)O)=C(\C)N  0.00
CCC[C@@H]1C(=O)ON[C@H]1C  1.75
CC(NO)C1=C(O)CCC1  2.42
CCC[C@@H]1C(=O)N(O)[C@H]1C  2.44
CCCC(=C=O)C(C)NO  3.13
CCC/C(=C\[O-])C(C)[NH+]=O  4.12

O=C1OCC(F)/C1=C/CO  0.00
O=C1OC[C@@H](F)[C@@H]1[C@@H]1CO1  0.53
O=C1/C=C/COC(F)CO1  1.58
O=C[C@H]([C@H](F)C=O)[C@@H]1CO1  1.66
O=C=C([C@H](F)CO)[C@@H]1CO1  1.76

C[C@@H]1CO[Si@@H](O)B1N  0.00
CCCO[SiH]1OB1N  0.29
CCCO[SiH](O)B=N  0.71
C/C=C\O[SiH](O)BN  0.78
CC(BN)CO[SiH]=O  0.87
C[C@@H]1C[OH+][Si@@H]([O-])B1N  1.86
CC1=[B-](N)[SiH](O)[OH+]C1  2.51

NCC1(S)CN=CS1  0.00
S[C@]12CN[C@H](NC1)S2  0.26
NCC(=S)CNC=S  0.30
C/N=C\SC(=S)CN  0.73
NCC(=S)C/N=C\S  0.82
NCC(S)/C=N\C=S  0.83
[C-]#[N+]CC(S)(S)CN  0.95